Computed barriers and reaction energies (electronic energies, gas phase; relative to separate molecules; closed-shell steps only; ±0.8 kcal/mol)

CO[C:1](C(C)=O)=[O:2].C[P:3](C)[CH3:4]>>CO[C:1](C(C)=O)([O:2][CH3:4])[P:3](C)C
broken P3–C4; formed C1–P3, O2–C4
activation energy 79 kcal/mol   reaction energy 15 kcal/mol

CO[C:1](C(C)=O)=[O:2].CP(C)[CH3:3]>>CO[C:1](C(C)=O)([OH:2])[CH2:3]P(C)C
broken C3–H4; formed C1–C3, O2–H4
activation energy 81 kcal/mol   reaction energy -1 kcal/mol

CO[C:3]([C:1](C)=[O:2])=[O:4].C[P:5](C)[CH3:6]>>CO[C@@:3]1([CH3:6])[C@@:1](C)([O:2][P:5](C)C)[O:4]1
broken P5–C6; formed C1–O4, O2–P5, C3–C6
activation energy 91 kcal/mol   reaction energy 8 kcal/mol